Loss of hydrogen sulfide, calculated (gas phase, no zero-point energy; products apart; closed-shell steps only; from a machine-learned potential, ±0.03 eV)

reaction energy in eV
CC1=CCC(C)(CCCS)O1 → C=CCC1(C)CC=C(C)O1.S: 0.90
CNC#CC(C)S → CC=C=C=NC.S: 0.76
C/C=N/C(=C\O)C(S)OC → C/C=N/C(C=O)=C/OC.S: 0.61
COCS[C@@](C)(Br)C[C@H](C)S → C=CCC(C)(Br)SCOC.S: 0.94
C=C=C(CPC)C(C)(O)S → C=C=C(CPC)C(C)=O.S: 0.18
CC(C)=C(F)CS → C=C(C)C(=C)F.S: 0.78